Computed reactant, transition state and product (electronic energies, gas phase; machine-learned potential, ±3 kJ/mol)

CC(=N)CO/C(O)=C(/O)Cl → CC1(N)CO/C(=C(/O)Cl)O1

Start (Å)
C 1.882 -0.649 -1.797
C 0.603 -0.933 -1.075
N 0.406 -2.060 -0.515
C -0.416 0.188 -1.081
O -1.440 -0.010 -0.112
C -1.087 0.360 1.148
O -0.744 -0.628 2.035
C -1.186 1.607 1.613
O -0.870 1.970 2.879
Cl -1.743 2.903 0.653
H 2.519 -1.526 -1.778
H 1.674 -0.375 -2.833
H 2.400 0.195 -1.340
H -0.537 -2.080 -0.124
H 0.077 1.148 -0.915
H -0.910 0.227 -2.052
H -0.009 -1.136 1.674
H -0.657 1.156 3.350

Saddle point (Å), 174 kJ/mol above the start
C 1.721 -0.423 -0.869
C 0.341 -0.911 -1.042
N -0.059 -2.012 -0.466
C -0.721 0.053 -1.471
O -1.480 0.234 -0.263
C -0.756 0.446 0.928
O -0.060 -0.525 1.466
C -0.822 1.667 1.491
O -0.250 1.903 2.706
Cl -1.610 3.027 0.817
H 2.333 -1.123 -0.308
H 2.160 -0.241 -1.853
H 1.675 0.539 -0.351
H -1.055 -2.174 -0.578
H -0.296 0.993 -1.822
H -1.410 -0.352 -2.209
H 0.128 -1.789 0.601
H 0.122 1.046 2.958

Product (Å), -48 kJ/mol from the start
C 1.856 -0.848 -0.785
C 0.403 -0.609 -0.469
N -0.278 -1.837 -0.210
C -0.366 0.211 -1.496
O -1.362 0.868 -0.709
C -0.815 1.017 0.529
O 0.353 0.320 0.663
C -1.321 1.728 1.533
O -0.754 1.783 2.775
Cl -2.736 2.664 1.373
H 2.327 -1.401 0.026
H 1.940 -1.434 -1.696
H 2.376 0.099 -0.908
H -1.258 -1.677 -0.010
H 0.284 0.948 -1.971
H -0.865 -0.401 -2.238
H 0.132 -2.317 0.580
H 0.043 1.243 2.745

Bond lengths, start to saddle to product (Å; atoms in order): O7–H17 0.96, 1.54, 2.65; C2–O7 3.40, 2.57, 1.46; N3–H17 2.41, 1.11, 1.01